Loss of propene, calculated (gas phase, electronic energies; closed-shell steps only)

barrier in kJ/mol
CC1=CCC1C(C)C | C=CC.CC1=CCC1 | 253 ± 1
C=CCC(C)(N)NCl | C/C(N)=N/Cl.C=CC | 219 ± 2
C=C(/C(=C\C)CON)C(C)C | C=C=C(CC)CON.C=CC | 290 ± 3
CC(C)OC(F)=S | C=CC.O=C(F)S | 154 ± 2
C/C=C(\CC)C(C)C(C)C | C=CC.CC=C(CC)CC | 247 ± 2
C=CCC(O)(O)CC(=C)C | C=C(C)CC(=O)O.C=CC | 194 ± 2
C=CCC(O)(O)OC(C)=O | C=CC.CC(=O)OC(=O)O | 354 ± 2
C=CC(O)(O)CCC | C=CC.CC=C(O)O | 260 ± 1
CC(C)[C@](C)(N)[C@H](C)C(N)=O | C=CC.C[C-]([NH3+])C(C)C(N)=O | 386 ± 4
C=CCC[SiH](C)C(C)C | C=CC.C=[Si](C)C(C)C | 275 ± 3
C=CCC(C)(O)O | C=C(O)O.C=CC | 290 ± 1
CC(C)CC[SiH3] | C=CC.CC[SiH3] | 468 ± 2